Isomers by computed energy, kcal/mol (electronic energies, gas phase; best shapes found; ±0.5 kcal/mol)

isomer,energy
CC/C(=N/N)OC,0
CC(C=O)N(C)N,4
COCC(C)N=N,14
CO[C@H]1[C@H](C)N1N,28
COC1[C-](C)N1[NH3+],86

---

isomer,energy
N[C@@H]1[C@@H](Br)CCC[C@H]1F,0
N[C@H]1[C@H](CF)CC[C@@H]1Br,8
[NH3+][C@H]1[C-](F)CCC[C@@H]1Br,69